Computed reactions and their energies (gas phase, electronic energies; products apart; closed-shell steps only; from a machine-learned potential)

{
  "reactant": "OCOSOCPCO",
  "reactions_kcal_mol": [
    {
      "product": "C=O.OCPCOSO",
      "reaction_energy": 19.6,
      "error": 0.6,
      "type": "loss of formaldehyde"
    },
    {
      "product": "C=O.OCOSOCP",
      "reaction_energy": 23.2,
      "error": 0.6,
      "type": "loss of formaldehyde"
    },
    {
      "product": "C=PCOSOCO.O",
      "reaction_energy": 13.4,
      "error": 0.6,
      "type": "loss of water"
    }
  ]
}

* * *

{
  "reactant": "N[C@H]1NCC[C@@H](O)[SiH2]1",
  "reactions_kcal_mol": [
    {
      "product": "N=C[SiH2]C(O)CCN",
      "reaction_energy": 9.7,
      "error": 0.6
    },
    {
      "product": "N.OC1CCN=C[SiH2]1",
      "reaction_energy": 12.7,
      "error": 0.6,
      "type": "loss of ammonia"
    },
    {
      "product": "CCNC(N)[SiH2]C=O",
      "reaction_energy": 15.1,
      "error": 0.6
    }
  ]
}

* * *

{
  "reactant": "CC(=O)[C@H]1OC2=C(CO)[C@H]1O2",
  "reactions_kcal_mol": [
    {
      "product": "CC(=O)C1C=C(CO)C(=O)O1",
      "reaction_energy": -144.8,
      "error": 2.1,
      "type": "ring opening"
    },
    {
      "product": "CC(=O)C(C=O)OC#CCO",
      "reaction_energy": -72.0,
      "error": 2.1
    }
  ]
}

* * *

{
  "reactant": "CC[C@H]1[C@@H](O)C1(C)C",
  "reactions_kcal_mol": [
    {
      "product": "C=C(C)C(CC)CO",
      "reaction_energy": -6.5,
      "error": 0.3
    },
    {
      "product": "CCC(C=O)C(C)C",
      "reaction_energy": -16.4,
      "error": 0.3
    },
    {
      "product": "C/C=C/C(O)C(C)C",
      "reaction_energy": -8.4,
      "error": 0.3
    },
    {
      "product": "CCC(CO)=C(C)C",
      "reaction_energy": -6.1,
      "error": 0.3
    }
  ]
}

* * *

{
  "reactant": "CCC(O)(C=O)CON",
  "reactions_kcal_mol": [
    {
      "product": "CC[C@]1(O)CON[C@H]1O",
      "reaction_energy": -5.6,
      "error": 0.6
    },
    {
      "product": "CC[C@]1(CON)O[C@@H]1O",
      "reaction_energy": 18.8,
      "error": 0.6
    },
    {
      "product": "C/C=C(/C=O)CON.O",
      "reaction_energy": 13.2,
      "error": 0.6,
      "type": "loss of water"
    }
  ]
}

* * *

{
  "reactant": "COC(=C=C(C)C)C=O",
  "reactions_kcal_mol": [
    {
      "product": "COC#CC(C)C.[C-]#[O+]",
      "reaction_energy": 14.2,
      "error": 0.4,
      "type": "loss of carbon monoxide"
    },
    {
      "product": "C=O.CC(C)C#CC=O",
      "reaction_energy": 17.2,
      "error": 0.4,
      "type": "loss of formaldehyde"
    },
    {
      "product": "C=C(C)C1=C(OC)C1O",
      "reaction_energy": 24.9,
      "error": 0.4
    },
    {
      "product": "C=C(C)/C=C(\\C=O)OC",
      "reaction_energy": -8.0,
      "error": 0.4,
      "type": "[1,3] hydrogen shift"
    },
    {
      "product": "CO/C(=C/O)C1=C(C)C1",
      "reaction_energy": 26.1,
      "error": 0.4
    },
    {
      "product": "CC(C)=C(C)C(=O)C=O",
      "reaction_energy": -27.3,
      "error": 0.4,
      "type": "[1,3] shift of a group"
    },
    {
      "product": "C=O.CC(C)=C=C=CO",
      "reaction_energy": 29.3,
      "error": 0.4,
      "type": "loss of formaldehyde"
    }
  ]
}

* * *

{
  "reactant": "C[C@H]1CC=C1[C@H](C)N",
  "reactions_kcal_mol": [
    {
      "product": "C=C/C(=C/C)C(C)N",
      "reaction_energy": -6.2,
      "error": 0.6,
      "type": "ring opening"
    },
    {
      "product": "C=C/C(=C\\C)C(C)N",
      "reaction_energy": -7.2,
      "error": 0.6,
      "type": "ring opening"
    },
    {
      "product": "C/C=C1/C=CC1C.N",
      "reaction_energy": 15.0,
      "error": 0.6,
      "type": "loss of ammonia"
    },
    {
      "product": "C#CC(C)N.C=CC",
      "reaction_energy": 31.9,
      "error": 0.6,
      "type": "retro-[2+2] cycloaddition"
    },
    {
      "product": "C[C@H]1CC[C@]12N[C@H]2C",
      "reaction_energy": 5.9,
      "error": 0.6
    }
  ]
}

* * *

{
  "reactant": "C=CC(OC)C(C)(C)Cl",
  "reactions_kcal_mol": [
    {
      "product": "C=CC(OC)C(=C)C.Cl",
      "reaction_energy": 20.7,
      "error": 0.6,
      "type": "loss of hydrogen chloride"
    },
    {
      "product": "C/C=C\\C(C)(C)Cl.C=O",
      "reaction_energy": 12.2,
      "error": 0.6,
      "type": "loss of formaldehyde"
    },
    {
      "product": "C/C=C\\OC.C=C(C)Cl",
      "reaction_energy": 23.7,
      "error": 0.6
    },
    {
      "product": "C=C=CC(C)(C)Cl.CO",
      "reaction_energy": 27.7,
      "error": 0.6,
      "type": "loss of methanol"
    },
    {
      "product": "CCCC(=O)C(C)(C)Cl",
      "reaction_energy": -25.7,
      "error": 0.6
    },
    {
      "product": "C.C=CC(=O)C(C)(C)Cl",
      "reaction_energy": -4.5,
      "error": 0.6,
      "type": "loss of methane"
    },
    {
      "product": "CO[C@H]1[C@@H](C)C[C@]1(C)Cl",
      "reaction_energy": 1.0,
      "error": 0.6
    },
    {
      "product": "CO[C@H]1CCC[C@@]1(C)Cl",
      "reaction_energy": -15.3,
      "error": 0.6
    }
  ]
}

* * *

{
  "reactant": "C=C(N)C(C)CCO",
  "reactions_kcal_mol": [
    {
      "product": "C[C@H]1CCO[C@]1(C)N",
      "reaction_energy": -14.4,
      "error": 0.6
    },
    {
      "product": "CC(=N)C(C)CCO",
      "reaction_energy": -4.2,
      "error": 0.6,
      "type": "[1,3] hydrogen shift"
    },
    {
      "product": "[CH-]=C([NH3+])C(C)CCO",
      "reaction_energy": 70.6,
      "error": 0.6,
      "type": "[1,3] hydrogen shift"
    },
    {
      "product": "C[C@H]1CCOC[C@H]1N",
      "reaction_energy": -7.8,
      "error": 0.6
    },
    {
      "product": "C=C(N)C(C)C.C=O",
      "reaction_energy": 18.6,
      "error": 0.6,
      "type": "loss of formaldehyde"
    }
  ]
}

* * *

{
  "reactant": "C=C1C[C@H](C)O[C@@H]1F",
  "reactions_kcal_mol": [
    {
      "product": "CC1CC(CF)=CO1",
      "reaction_energy": 4.6,
      "error": 0.6,
      "type": "[1,3] shift of a group"
    },
    {
      "product": "C[C@H]1C[C@]2(F)C[C@@H]2O1",
      "reaction_energy": 19.4,
      "error": 0.6
    },
    {
      "product": "C=CCC(=C)C(O)F",
      "reaction_energy": 11.3,
      "error": 0.6
    },
    {
      "product": "C=C(/C=C/C)C(O)F",
      "reaction_energy": 7.1,
      "error": 0.6
    },
    {
      "product": "C=C(/C=C\\C)C(O)F",
      "reaction_energy": 11.3,
      "error": 0.6
    },
    {
      "product": "C=C(CCC)C(=O)F",
      "reaction_energy": -12.5,
      "error": 0.6
    }
  ]
}

* * *

{
  "reactant": "NSOC(O)(O)CCO",
  "reactions_kcal_mol": [
    {
      "product": "NSO.O=C(O)CCO",
      "reaction_energy": 1.3,
      "error": 0.6
    },
    {
      "product": "NSOC(=O)CCO.O",
      "reaction_energy": 1.2,
      "error": 0.6,
      "type": "loss of water"
    },
    {
      "product": "N=S.OCCC(O)(O)O",
      "reaction_energy": 31.8,
      "error": 2.1
    },
    {
      "product": "C=CC(O)(O)OSN.O",
      "reaction_energy": 18.6,
      "error": 0.6,
      "type": "loss of water"
    },
    {
      "product": "CCO.NSOC(=O)O",
      "reaction_energy": 2.0,
      "error": 0.6,
      "type": "loss of ethanol"
    }
  ]
}

* * *

{
  "reactant": "CNC(C#N)CC(C)C",
  "reactions_kcal_mol": [
    {
      "product": "C/N=C\\CC(C)C.[C-]#[NH+]",
      "reaction_energy": 40.5,
      "error": 0.6
    },
    {
      "product": "C=N.CC(C)CC=C=N",
      "reaction_energy": 42.8,
      "error": 0.6
    },
    {
      "product": "CC(C)/C=C/C#N.CN",
      "reaction_energy": 17.3,
      "error": 0.6,
      "type": "loss of methylamine"
    },
    {
      "product": "CNC(=C=N)CC(C)C",
      "reaction_energy": 27.1,
      "error": 0.6
    },
    {
      "product": "CN[C@H]1C[C@H](C)CC1=N",
      "reaction_energy": 1.4,
      "error": 0.6
    }
  ]
}